Calculated reactions, lowest barriers found (electronic energies, gas phase; products apart; machine-learned potential, ±0.7 kcal/mol)

Reactions of C=CC/C(O)=C/C(=O)CBr
1. C=CCC(=O)/C=C(\O)CBr; barrier 4 kcal/mol, ΔE +1 kcal/mol
2. C=CC.O=C=CC(=O)CBr; barrier 50 kcal/mol, ΔE +25 kcal/mol
3. C=CCC(=O)C=C=O.CBr; barrier 65 kcal/mol, ΔE +25 kcal/mol

---

Reactions of C#CC/C(O)=C/C(=O)CC(C)C
1. C#CCC(=O)/C=C(\O)CC(C)C; barrier 3 kcal/mol, ΔE 0 kcal/mol
2. C=C=C.CC(C)CC(=O)C=C=O; barrier 56 kcal/mol, ΔE +25 kcal/mol